[1,2] hydrogen shift, calculated barrier and reaction energy (gas phase, electronic energies; closed-shell steps only)

(barrier, reaction energy; kcal/mol)
Cc1ocnc1C(C)(Br)C=S | Cc1o[c-][nH+]c1C(C)(Br)C=S | 75.6 ± 0.8 | +31.1 ± 0.8
[SiH3]C1CS1 | [SiH3]C1[CH-][SH+]1 | 73.6 ± 0.3 | +62.5 ± 0.3
C=C/N=N\N | C=C[N-][NH+]=N | 69.1 ± 0.4 | +8.9 ± 0.3
CC(ON)=C1NN1 | C/C(ON)=C1/[N-][NH2+]1 | 45.9 ± 0.5 | +23.8 ± 0.5
FCC1(F)C2=C1NC2 | FC[C@@]1(F)C2=[NH+][CH-][C@H]21 | 52.4 ± 0.6 | -14.7 ± 0.6
O=C1CNCN1O | O=C1CNC[NH+]1[O-] | 59.0 ± 0.5 | +28.0 ± 0.5
NC1N=C(F)C#[PH]1 | NC1N=C(F)C=P1 | 14.7 ± 0.5 | -64.0 ± 0.5
CCC(Cl)(CC)C1=CCN1 | CCC(Cl)(CC)C1=[NH+][CH-]C1 | 55.0 ± 0.7 | +31.0 ± 0.7
F[C@@H]1CC[C@@](Br)(OC#CS)C1 | F[C@@H]1CC[C@@](Br)([O+]=C=C[S-])C1 | 45.4 ± 0.8 | +22.9 ± 0.8
CC1=NCSC1CF | C[C-]1[NH+]=CSC1CF | 73.6 ± 0.6 | +39.4 ± 0.6
O/C=C1/C=NCC1Br | O/C=C1/[C]NCC1Br | 77.5 ± 0.6 | +31.2 ± 0.6
CC1=NCOC1=S | Cc1[nH+]coc1[S-] | 60.4 ± 0.5 | +17.1 ± 0.5